Lowest calculated barriers found (gas phase, electronic energies; products in contact; machine-learned potential)

reactant: C=CC([O-])C(C)=O
product: [CH-]=CC(O)C(C)=O
barrier: 85 ± 1 kJ/mol
reaction energy: +78 ± 1 kJ/mol

reactant: C=CC([O-])C(C)=O
product: C=CC(=O)C(C)[O-]
barrier: 85 ± 1 kJ/mol
reaction energy: +5 ± 1 kJ/mol

reactant: C=CC([O-])C(C)=O
product: [CH2-]/C=C/OC(C)=O
barrier: 85 ± 1 kJ/mol
reaction energy: +49 ± 1 kJ/mol

reactant: C=CC([O-])C(C)=O
product: C=CC(C)([O-])C=O
barrier: 89 ± 1 kJ/mol
reaction energy: +3 ± 1 kJ/mol

reactant: C=CC([O-])C(C)=O
product: C=[C-]C(O)C(C)=O
barrier: 155 ± 1 kJ/mol
reaction energy: +88 ± 1 kJ/mol

reactant: C=CC([O-])C(C)=O
product: C=C/C(O)=C(/C)[O-]
barrier: 175 ± 2 kJ/mol
reaction energy: -35 ± 1 kJ/mol

* * *

reactant: CC(=O)C([O-])CN
product: C=C([O-])C(O)CN
barrier: 73 ± 2 kJ/mol
reaction energy: -37 ± 2 kJ/mol

reactant: CC(=O)C([O-])CN
product: CC(=O)C(O)[CH-]N
barrier: 180 ± 2 kJ/mol
reaction energy: +116 ± 2 kJ/mol

reactant: CC(=O)C([O-])CN
product: C/C([O-])=C(\O)CN
barrier: 189 ± 2 kJ/mol
reaction energy: +28 ± 2 kJ/mol

reactant: CC(=O)C([O-])CN
product: C=C(O)C([O-])CN
barrier: 282 ± 2 kJ/mol
reaction energy: +75 ± 2 kJ/mol

* * *

reactant: Nc1ccc(CC(=O)C[O-])cc1
product: Nc1ccc(/C=C(\[O-])CO)cc1
barrier: 53 ± 4 kJ/mol
reaction energy: -80 ± 4 kJ/mol

reactant: Nc1ccc(CC(=O)C[O-])cc1
product: Nc1ccc(C/C([O-])=C\O)cc1
barrier: 186 ± 4 kJ/mol
reaction energy: +17 ± 4 kJ/mol

reactant: Nc1ccc(CC(=O)C[O-])cc1
product: C#C[O-].C=O.Nc1ccccc1
barrier: 371 ± 4 kJ/mol
reaction energy: +130 ± 4 kJ/mol

* * *

reactant: C=C(C)CC(=O)C([O-])c1ccc(OC)cc1
product: C=C(C)C/C([O-])=C(\O)c1ccc(OC)cc1
barrier: 187 ± 3 kJ/mol
reaction energy: -28 ± 3 kJ/mol

* * *

reactant: C=C(C)CC(=O)C[O-]
product: C=C(C)/C=C(\[O-])CO
barrier: 38 ± 1 kJ/mol
reaction energy: -89 ± 1 kJ/mol

reactant: C=C(C)CC(=O)C[O-]
product: C=C([CH2-])CC(=O)CO
barrier: 55 ± 1 kJ/mol
reaction energy: +39 ± 1 kJ/mol

reactant: C=C(C)CC(=O)C[O-]
product: C[C@]12COC[C@@]1([O-])C2
barrier: 92 ± 1 kJ/mol
reaction energy: +37 ± 1 kJ/mol

reactant: C=C(C)CC(=O)C[O-]
product: C=C(C)CC(=O)O[CH2-]
barrier: 130 ± 1 kJ/mol
reaction energy: +99 ± 1 kJ/mol

* * *

reactant: C=C(C)C([O-])C(C)=O
product: C=C(C)C(O)C(=C)[O-]
barrier: 70 ± 1 kJ/mol
reaction energy: -38 ± 1 kJ/mol

reactant: C=C(C)C([O-])C(C)=O
product: [CH-]=C(C)C(O)C(C)=O
barrier: 86 ± 1 kJ/mol
reaction energy: +81 ± 1 kJ/mol

reactant: C=C(C)C([O-])C(C)=O
product: C=C([CH2-])C(O)C(C)=O
barrier: 86 ± 1 kJ/mol
reaction energy: +63 ± 1 kJ/mol

reactant: C=C(C)C([O-])C(C)=O
product: C=C(C)/C(O)=C(/C)[O-]
barrier: 176 ± 2 kJ/mol
reaction energy: -26 ± 1 kJ/mol

reactant: C=C(C)C([O-])C(C)=O
product: C#CC.C/C([O-])=C\O
barrier: 190 ± 1 kJ/mol
reaction energy: +159 ± 1 kJ/mol

reactant: C=C(C)C([O-])C(C)=O
product: CC(=O)C1OC[C-]1C
barrier: 240 ± 1 kJ/mol
reaction energy: +182 ± 1 kJ/mol